Computed activation energies (gas phase, no zero-point energy; closed-shell steps only)

product, barrier (eV)

CC1CC(C)(C)CN1
C/C=N/CC(C)(C)C	3.59 ± 0.09
C.CC1(C)CC=NC1	3.60 ± 0.09  (loss of methane)
C=CNCC(C)(C)C	4.60 ± 0.02
C=NC(C)CC(C)C	4.66 ± 0.02


C=N[C@@]1(C)C[C@@H]1[C@H](N)Cl
C=N[C@@]1(C)C[C@@H]1C=N.Cl	0.84 ± 0.03  (loss of hydrogen chloride)
CC1=NCC[C@@H]1[C@H](N)Cl	2.27 ± 0.03  ([1,3] shift of a group)
C=C(/C(C)=N\C)C(N)Cl	2.43 ± 0.03
C/N=C(\C)C/C=C(/N)Cl	2.55 ± 0.03
C[C@]12C[C@@H]1[C@@H](Cl)NCN2	4.31 ± 0.03


O=C1CCC([SiH3])N1O
O=C1CCC=N1.O[SiH3]	1.84 ± 0.03
O=C1CCC([SiH3])[NH+]1[O-]	2.54 ± 0.02  ([1,2] hydrogen shift)
O=C1CCC=[N+]1[O-].[SiH4]	2.54 ± 0.03
O.O=C1CCC([SiH3])=N1	2.82 ± 0.02  (loss of water)
O/N=C(\O)CCC=[SiH2]	3.33 ± 0.02
O=CCC/C([SiH3])=N/O	3.54 ± 0.03


B/C(CCC)=C(\C)CO
BC(=C)C(C)CO.C=C	2.38 ± 0.03  (loss of ethylene)
C=C(C)C1(CCC)[BH2-][OH+]1	2.41 ± 0.03
C=C.C=C1[BH2-][OH+]CC1C	2.45 ± 0.03  (loss of ethylene)
BC(=C)/C(C)=C/O.CC	3.26 ± 0.03  (loss of ethane)
B/C(=C/CC)C(=C)C.O	3.49 ± 0.03  (loss of water)
B/C(=C\C)CCC.C=O	3.90 ± 0.03  (loss of formaldehyde)


CCC/N=C1/CO[SiH]1N
CCC[N+]#CC[SiH](N)[O-]	2.20 ± 0.03


CC[Si]1(O)OOC1=S
CC[Si](=O)O.O=C=S	0.39 ± 0.09  (retro-[2+2] cycloaddition)
CC[Si@@]1(O)O[C@@]12OS2	0.98 ± 0.03
CC[Si]1([O-])[OH+]OC1=S	2.19 ± 0.02  ([1,3] hydrogen shift)